Computed reactions and their energies (electronic energies, gas phase; relative to separate molecules; products apart, ions in contact; closed-shell steps only)

Start: CCC(O)c1ccccc1
1. CCC=O.c1ccccc1; reaction energy +62 ± 2 kJ/mol

* * *

Start: CC1=CNC(=O)N(C)O1
1. CC(=O)C=N.CN=C=O; reaction energy -59 ± 3 kJ/mol
2. CC1=CN=C(O)N(C)O1; reaction energy +64 ± 3 kJ/mol

* * *

Start: C1=CCNSC=1.CC1=NCON1
1. C1=CCN[S+]=C1.CC1=NCO[N-]1; reaction energy -76 ± 9 kJ/mol

* * *

Start: ONC1=C2CC1O2
1. ON[C][C@@]12C[C@@H]1O2; reaction energy -113 ± 2 kJ/mol
2. ONC12[CH-][O+]=C1C2; reaction energy -123 ± 2 kJ/mol

* * *

Start: CC#C/C(=C\O)N(C)C(C)C
1. CC=C=C(C=O)N(C)C(C)C; reaction energy -16 ± 3 kJ/mol
2. C/C=C1/CC(C)N(C)/C1=C/O; reaction energy -101 ± 3 kJ/mol

* * *

Start: C=C(/C=N\O)CO
1. C/C(=C\N=O)CO; reaction energy +51 ± 2 kJ/mol

* * *

Start: C#C/C=C\C#N.C=CN(C)C
1. CN(C)[C@@H]1C=C=C[C@H](C#N)C1; reaction energy -44 ± 3 kJ/mol

* * *

Start: CC#CC1=NC1.N#CON1CC1
1. C=C=C(C(=N)ON1CC1)C1=NC1; reaction energy -121 ± 4 kJ/mol
2. CC1=C=C2CN2C(ON2CC2)=N1; reaction energy -29 ± 4 kJ/mol

* * *

Start: CCC[C@@](N)(Cl)[C@@](F)(S)Cl
1. CCCC(=N)C(F)(S)Cl.Cl; reaction energy +64 ± 3 kJ/mol
2. CCCC(N)(Cl)C(F)=S.Cl; reaction energy +49 ± 3 kJ/mol
3. CCCC(N)(Cl)C(=S)Cl.F; reaction energy +29 ± 3 kJ/mol

* * *

Start: CC(ON)C(N)=C=N
1. CC(O[NH-])C(=[NH2+])C=N; reaction energy +82 ± 9 kJ/mol
2. N=C[C@@]1(N)C[C@H]1ON; reaction energy -5 ± 2 kJ/mol
3. C.N#C/C(N)=C/ON; reaction energy -42 ± 2 kJ/mol

* * *

Start: N#C/C=C\O.NO
1. N#CCC(O)ON; reaction energy -80 ± 2 kJ/mol
2. N#CCC(O)NO; reaction energy -84 ± 2 kJ/mol
3. N=C=CC(O)NO; reaction energy +29 ± 2 kJ/mol
4. N=C(/C=C\O)NO; reaction energy -39 ± 2 kJ/mol

* * *

Start: CP(C)/C=C/C#N.CS
1. CSC(C=C=N)P(C)C; reaction energy +15 ± 3 kJ/mol
2. CSC(=N)/C=C/P(C)C; reaction energy -41 ± 3 kJ/mol